Computed reactions, easiest found (gas phase, no zero-point energy; products in contact; from a machine-learned potential)

reaction, barrier, reaction energy (kJ/mol)
C=CC[C@]([O-])(C[C@H]1CO1)OC>>C=CC[C@@]1(OC)C[C@H](C[O-])O1  99 ± 2  34 ± 2
C=CC[C@]([O-])(C[C@H]1CO1)OC>>C=C[CH2-].COC(=O)CC1CO1  100 ± 2  86 ± 2
C=CC[C@]([O-])(C[C@H]1CO1)OC>>C=CC[C@@]1(OC)C[C@H]([O-])CO1  112 ± 2  -40 ± 2
C=CC[C@]([O-])(C[C@H]1CO1)OC>>C=CCC(=O)OC.C=CC[O-]  120 ± 2  28 ± 2
C=CC[C@]([O-])(C[C@H]1CO1)OC>>C=CCC(O)(/C=C\C[O-])OC  194 ± 2  28 ± 2
C=CC[C@]([O-])(C[C@H]1CO1)OC>>[CH2-]/C=C\[C@](O)(C[C@H]1CO1)OC  198 ± 2  77 ± 2
C=CC[C@]([O-])(C[C@H]1CO1)OC>>C=CCC1(OC)C[CH-]OCO1  288 ± 3  131 ± 2
COc1ccc(CC(C)([O-])OC)cc1>>COc1ccc([CH-]C(C)(O)OC)cc1  189 ± 2  83 ± 2
COC(C)([O-])CCC#N>>COC(C)(O)C[CH-]C#N  60 ± 3  49 ± 3
COC(C)([O-])CCC#N>>COC1(C)CCO1.[C-]#N  192 ± 3  115 ± 3
COC(C)([O-])CCC#N>>C=C.COC(C)=O.[C-]#N  195 ± 3  62 ± 3
COC(C)([O-])CCC#N>>COC(C)(O)[CH-]CC#N  197 ± 3  146 ± 3
COC(C)([O-])CCC#N>>[CH2-]C(O)(CCC#N)OC  204 ± 3  157 ± 3
COC(C)([O-])CCC#N>>COC1(C)CO1.[CH2-]C#N  251 ± 3  213 ± 3
CC#CCC([O-])(COC(C)=O)OC>>C=C([O-])OCC(O)(CC#CC)OC  88 ± 2  34 ± 2
CC#CCC([O-])(COC(C)=O)OC>>[CH2-]C#CCC(O)(COC(C)=O)OC  155 ± 2  86 ± 2
CC#CCC([O-])(COC(C)=O)OC>>C[C-]=C=CC(O)(COC(C)=O)OC  169 ± 2  78 ± 2
CC#CCC([O-])(COC(C)=O)OC>>CC#CCC(=O)OC.CC(=O)C[O-]  318 ± 9  41 ± 2
COC([O-])(CN)CN(C)C>>COC(O)([CH-]N)CN(C)C  222 ± 3  178 ± 3
COC([O-])(CN)CN(C)C>>COC(O)([CH-]N(C)C)CN  227 ± 3  141 ± 3
COC([O-])(CN)CN(C)C>>C.C=NCC([O-])(CN)OC  316 ± 3  35 ± 3
COC(C)([O-])C[N+](=O)[O-]>>C=[N+]([O-])[O-].COC(C)=O  35 ± 3  -13 ± 3
COC(C)([O-])C[N+](=O)[O-]>>COCC(C)=O.O=N[O-]  99 ± 3  -36 ± 3
COC(C)([O-])C[N+](=O)[O-]>>COC1(C)CO1.O=N[O-]  110 ± 3  52 ± 3
COC(C)([O-])C[N+](=O)[O-]>>COC(C)(O)C=[N+]([O-])[O-]  145 ± 3  -35 ± 3
COC(C)([O-])C[N+](=O)[O-]>>CCC(=O)OC.O=N[O-]  175 ± 3  -118 ± 3
COC(C)([O-])C[N+](=O)[O-]>>COC(=O)CN=O.C[O-]  242 ± 9  50 ± 3
COC(C)([O-])CC1CC1>>COC(C)(O)C[C-]1CC1  122 ± 2  121 ± 2
COC(C)([O-])CC1CC1>>COC(C)(O)[CH-]C1CC1  189 ± 2  131 ± 2
COC(C)([O-])CC1CC1>>C=CC[CH2-].COC(C)=O  189 ± 2  142 ± 9
COC(C)([O-])CC1CC1>>[CH2-][C@H]1CO[C@@](C)(OC)C1  191 ± 2  107 ± 2
COC(C)([O-])CC1CC1>>CO[C@](C)(O)C[C@H]1[CH-]C1  192 ± 2  152 ± 2
COC(C)([O-])CC1CC1>>[CH2-][C@H]1CO[C@](C)(OC)C1  192 ± 2  107 ± 2
COC(C)([O-])CC1CC1>>[CH2-]C(O)(CC1CC1)OC  206 ± 2  148 ± 2
COC(C)([O-])CC1CC1>>[CH2-]C[C@H]1C[C@@](C)(OC)O1  207 ± 2  179 ± 9
COC(C)([O-])CC1CC1>>COC1(C)C[CH-]CCO1  247 ± 2  117 ± 9
COC(C)([O-])CC1CC1>>[CH2-]/C=C/CC(C)(O)OC  258 ± 2  36 ± 2
COC(=O)CC([O-])(CC(C)=O)OC>>C=C([O-])CC(O)(CC(=O)OC)OC  60 ± 2  -1 ± 2
COC(=O)CC([O-])(CC(C)=O)OC>>C=C(C)[O-].COC(=O)CC(=O)OC  70 ± 2  15 ± 2
COC(=O)CC([O-])(CC(C)=O)OC>>CO/C([O-])=C/C(O)(CC(C)=O)OC  144 ± 2  -7 ± 2
COC(=O)CC([O-])(CC(C)=O)OC>>COC(=O)CC(O)(/C=C(\C)[O-])OC  160 ± 2  37 ± 2
COC(=O)CC([O-])(CC(C)=O)OC>>CO/C([O-])=C\C(O)(CC(C)=O)OC  164 ± 2  22 ± 2
COC(=O)CC([O-])(CC(C)=O)OC>>[CH2-]C(CC(=O)OC)(OC)OC(C)=O  165 ± 2  150 ± 2
COC(=O)CC([O-])(CC(C)=O)OC>>COC(CC(C)=O)(CC(=O)[O-])OC  245 ± 2  -40 ± 2
COC(C)([O-])COc1ccccc1>>COC(C)(O)[CH-]Oc1ccccc1  184 ± 2  126 ± 2
COC(C)([O-])COc1ccccc1>>[CH2-]C(O)(COc1ccccc1)OC  197 ± 2  147 ± 2
COC([O-])(CC(=O)O)C[Si](C)(C)C>>COC(O)([CH-][Si](C)(C)C)CC(=O)O  204 ± 4  115 ± 4
COC(C)([O-])CC=O>>C=C[O-].COC(C)=O  31 ± 1  -13 ± 1
COC(C)([O-])CC=O>>COC(C)(O)C[C-]=O  112 ± 1  102 ± 1
COC(C)([O-])CC=O>>COC(C)(O)/C=C/[O-]  131 ± 1  9 ± 1
COC(C)([O-])CC=O>>C=C(C)OC.O=C[O-]  147 ± 1  -35 ± 2
COC(C)([O-])CC=O>>[CH2-]C(O)(CC=O)OC  199 ± 1  144 ± 1
COC(C)([O-])CS(C)=O>>C=S([O-])CC(C)(O)OC  49 ± 3  46 ± 3
COC(C)([O-])CS(C)=O>>COC1(C)CO1.CS[O-]  168 ± 3  123 ± 3
COC(C)([O-])CS(C)=O>>COC(C)(O)/C=S(/C)[O-]  173 ± 3  70 ± 3
COC(C)([O-])CS(C)=O>>COC(C)(O)/C=S(\C)[O-]  177 ± 3  86 ± 3
COC(C)([O-])CS(C)=O>>[CH2-][S+](O)CC(C)([O-])OC  210 ± 3  116 ± 3
COC(C)([O-])CS(C)=O>>[CH2-]C(O)(CS(C)=O)OC  213 ± 3  160 ± 3
COC(C)([O-])CS(C)=O>>COC(C)(CS[O-])OC  233 ± 3  42 ± 3